Calculated reaction energies (gas phase, no zero-point energy; products apart; closed-shell steps only; ±0.5 kcal/mol)

From CC/N=C(\C)C1CO1
1. CC/N=C(\C)C(C)=O; reaction energy -29.1 kcal/mol
2. CCN/C(C)=C1\CO1; reaction energy 14.6 kcal/mol  ([1,3] hydrogen shift)

* * *

From FC1=NC1Br
1. FC1(Br)C=N1; reaction energy -2.1 kcal/mol  ([1,3] shift of a group)
2. N#CC(F)Br; reaction energy -33.8 kcal/mol
3. FN=C=CBr; reaction energy 32.9 kcal/mol

* * *

From CCC1(NN)CN1
1. CC/C(CN)=N\N; reaction energy -19.7 kcal/mol
2. [CH2-]/[NH+]=C(\CC)NN; reaction energy 23.2 kcal/mol  (ring opening)
3. CC/C(=N\C)NN; reaction energy -18.7 kcal/mol
4. CCC(=N)NCN; reaction energy -44.5 kcal/mol

* * *

From C=C1CNCCN1SC
1. C=S.CC1=NCCNC1; reaction energy 12.4 kcal/mol
2. CCC1=[N+]([S-])CCNC1; reaction energy -6.0 kcal/mol  ([1,4] shift of a group)
3. CSN1CCN2CC21C; reaction energy 13.1 kcal/mol
4. C=C(C)N(CC=N)SC; reaction energy 7.3 kcal/mol
5. C=CNC/C(C)=N/SC; reaction energy 1.2 kcal/mol
6. C=C1[CH-]NCC[NH+]1SC; reaction energy 67.9 kcal/mol  (hydrogen shift)
7. C=CN(CCN=C)SC; reaction energy 16.7 kcal/mol
8. C=NCC(=C)N(C)SC; reaction energy 16.9 kcal/mol

* * *

From OCNOCF
1. C=O.NOCF; reaction energy 21.1 kcal/mol  (loss of formaldehyde)
2. C1NOCO1.F; reaction energy 9.9 kcal/mol  (loss of hydrogen fluoride)
3. C=NOCF.O; reaction energy 6.8 kcal/mol  (loss of water)
4. N=CO.OCF; reaction energy -27.0 kcal/mol
5. ONCOCF; reaction energy 4.3 kcal/mol
6. O=CNOCF.[H][H]; reaction energy 19.1 kcal/mol  (loss of hydrogen)

* * *

From CC1(C=N)CCO1
1. C=C(C)C=N.C=O; reaction energy 9.9 kcal/mol  (retro-[2+2] cycloaddition)
2. C=C.CC(=O)C=N; reaction energy 5.6 kcal/mol  (retro-[2+2] cycloaddition)
3. CC(=C=N)CCO; reaction energy 1.4 kcal/mol